Loss of ammonia, calculated reaction energy and barrier (electronic energies, gas phase; products apart; closed-shell steps only; machine-learned potential, ±0.6 kcal/mol)

(reaction energy, barrier; kcal/mol)
- C=C(C)C(=O)CCN(C)N → C=C(C)C(=O)C/C=N/C.N: -12, 79
- CC1=C(SN)SC1 → CC1=CSC1=S.N: 6, 59
- NC(N)CCCNO → N.N/C=C\CCNO: 12, 74
- C=CC[C@@H](C)C[C@@H](N)O → C=CCC(C)CC=O.N: 10, 44
- C#C/C(S)=C(/N)CN → C#CC(=S)C(=C)N.N: 15, 55
- C=CC(N)=C=NC(N)O → C=CC(N)=C=NC=O.N: 9, 44